Lowest calculated barriers found (electronic energies, gas phase; reactants and products apart; closed-shell steps only; machine-learned potential)

Start: COC(=O)C=C1CC1

| product | barrier (kcal/mol) | reaction energy (kcal/mol) | kind |
|---|---|---|---|
| C=C1C=C(OC)OC1 | 39.9 ± 0.3 | -3.3 ± 0.3 | [1,5] shift of a group |
| CO/C(O)=C/C1=CC1 | 51.4 ± 0.3 | 34.0 ± 0.3 | [1,5] hydrogen shift |
| C=O.O=C=CC1CC1 | 62.9 ± 0.3 | 26.4 ± 0.3 | loss of formaldehyde |

* * *

Start: CON1CC/C1=C\P

| product | barrier (kcal/mol) | reaction energy (kcal/mol) | kind |
|---|---|---|---|
| C=O.PCC1=NCC1 | 33.8 ± 0.6 | -21.1 ± 0.6 | loss of formaldehyde |
| CON1C[C@H]2[C@@H](P)[C@H]21 | 81.8 ± 0.6 | 16.5 ± 0.6 |  |

* * *

Start: C=C=C1CNP1C(=C)F

| product | barrier (kcal/mol) | reaction energy (kcal/mol) | kind |
|---|---|---|---|
| F/C1=P\NCC#CCC1 | 31.4 ± 0.6 | 8.3 ± 0.6 | [3,3] sigmatropic shift |
| C#CF.C=CC1=PNC1 | 68.3 ± 2.1 | 39.9 ± 0.6 |  |

* * *

Start: C[C@H]1[C@H](F)[C@@H]2[C@@H](C)N21

| product | barrier (kcal/mol) | reaction energy (kcal/mol) | kind |
|---|---|---|---|
| CC[C@@H]1N=C(C)[C@@H]1F | 64.2 ± 2.1 | -14.2 ± 0.6 |  |

* * *

Start: ClC#CC12[CH-][S+]1O2.NC1(F)CSS1

| product | barrier (kcal/mol) | reaction energy (kcal/mol) | kind |
|---|---|---|---|
| N[C@]1(F)SS[C@H]1C(Cl)=C=C1CSO1 | 63.5 ± 0.9 | -25.6 ± 0.9 |  |

* * *

Start: CC1(O)C=CCCS1

| product | barrier (kcal/mol) | reaction energy (kcal/mol) | kind |
|---|---|---|---|
| CC(=O)/C=C\CCS | 45.9 ± 0.6 | 6.4 ± 0.6 |  |
| C/C(O)=C/C=C\CS | 71.0 ± 0.6 | 13.4 ± 0.6 |  |
| C[C@]12O[C@H]1CCCS2 | 74.0 ± 0.6 | 10.0 ± 0.6 |  |
| C=CCCSC(C)=O | 74.4 ± 2.1 | 0.7 ± 0.6 |  |
| C.OC1=CC=CCS1 | 79.9 ± 0.6 | 16.1 ± 0.6 | loss of methane |
| C.O=C1C=CCCS1 | 86.6 ± 0.6 | 1.9 ± 0.6 | loss of methane |

* * *

Start: N=CC/C(=C\CO)CCO

| product | barrier (kcal/mol) | reaction energy (kcal/mol) | kind |
|---|---|---|---|
| C#N.C=C(CCO)CCO | 41.7 ± 0.7 | 8.8 ± 0.7 | loss of hydrogen cyanide |
| C=C(CC=N)CCO.C=O | 45.3 ± 0.7 | 18.3 ± 0.7 | loss of formaldehyde |
| C=C(/C=C\O)CCO.C=N | 61.9 ± 2.1 | 21.6 ± 0.7 |  |
| N=CC[C@H](CCO)[C@@H]1CO1 | 75.8 ± 0.7 | 11.3 ± 0.7 |  |
| C=C=C(CC=N)CCO.O | 81.5 ± 0.7 | 21.4 ± 0.7 | loss of water |
| OCC[C@H]1CC=N[C@H]1CO | 82.4 ± 0.7 | -17.0 ± 0.7 |  |
| C=C/C(=C/CO)CC=N.O | 83.1 ± 0.7 | 8.7 ± 0.7 | loss of water |
| C/C(=C/CO)CC=N.C=O | 91.0 ± 0.7 | 18.0 ± 0.7 | loss of formaldehyde |

* * *

Start: CO/C(=C(\Cl)C#N)[C@H]1C[C@H]1C

| product | barrier (kcal/mol) | reaction energy (kcal/mol) | kind |
|---|---|---|---|
| C=CC/C=C(\OC)C(Cl)C#N | 49.2 ± 0.8 | 1.4 ± 0.8 |  |
| COC1=C[C@H](C)C[C@@]1(Cl)C#N | 53.6 ± 0.8 | -24.5 ± 0.8 | [1,3] shift of a group |
| CO/C(C(Cl)=C=N)=C1\CC1C | 72.0 ± 0.8 | 34.3 ± 0.8 | [1,5] hydrogen shift |
| COC1=C(Cl)C2=NC[C@@H](C)[C@H]21 | 81.5 ± 2.1 | 12.3 ± 0.8 |  |
| C[C@@H]1C[C@@H]1[C@]1(C(Cl)=C=N)CO1 | 100.7 ± 0.8 | 29.8 ± 0.8 |  |